FC(F)(F)C1CS1 with 15 partners: lowest computed barriers found (electronic energies, gas phase; relative to separate molecules; closed-shell steps only)

barrier and reaction energy in kJ/mol
nitrone → CN(O)CC1(C(F)(F)F)CS1   145 ± 3   -94 ± 3
hydrogen bromide → FC(F)(F)C(S)CBr   166 ± 2   -66 ± 2
hydroxyborane → FC(F)(F)C1CS[BH2-][OH+]1   178 ± 3   3 ± 3
acetic acid → CC(=O)OCC(S)C(F)(F)F   197 ± 3   -48 ± 3
phosphaethene → FC(F)(F)C1CCPS1   197 ± 9   -239 ± 3
cyclopentadiene → FC(F)(F)[C@@H]1C[C@@H]2C=C[C@@H](C2)S1   197 ± 4   -132 ± 4
ethanol → CCOCC(S)C(F)(F)F   198 ± 3   -58 ± 3
boron trifluoride → FCC(SB(F)F)C(F)(F)F   200 ± 3   49 ± 3
1-methoxybutadiene → C/C=C\[C@@H](OC)[C@@]1(C(F)(F)F)CS1   205 ± 4   -71 ± 4
hydrogen fluoride → FCC(S)C(F)(F)F   221 ± 2   -35 ± 2
ammonia → NC(CS)C(F)(F)F   228 ± 2   -62 ± 2
isoprene → CC(C)=CC[C@@H]1S[C@H]1C(F)(F)F   228 ± 4   -102 ± 4
hydrogen sulfide → CC(SS)C(F)(F)F   260 ± 9   -102 ± 2
methyl vinyl ether → CO[C@@H](C)[C@]1(C(F)(F)F)CS1   274 ± 3   -92 ± 3
hydrogen cyanide → N#CCC(S)C(F)(F)F   277 ± 9   -106 ± 3